Lowest calculated barriers found (gas phase, electronic energies; reactants and products apart)

product, reaction energy, barrier (kcal/mol)

Reactions of CC1=CCOCN1CBr
C=C/C(C)=N/CBr.C=O	29 ± 1	42 ± 1  (retro-[4+2] cycloaddition)
C=C1[CH-]COC[NH+]1CBr	69 ± 1	82 ± 1  ([1,3] hydrogen shift)
C=N/C(C)=C\COCBr	19 ± 1	92 ± 2
CO/C=C\C(C)=N\CBr	16 ± 1	95 ± 2
Reactions of C#N.C=CC/C=C/CCl
N=CC/C=C/C=C/CCl	-14 ± 1	33 ± 1  (addition)
C=CCC(C=N)/C=C/Cl	-8 ± 1	37 ± 1  (addition)
C=NC/C=C/C=C/CCl	-6 ± 1	41 ± 1  (addition)